Calculated relative energies of isomers, kJ/mol (gas phase, electronic energies; best shapes found)

isomer,energy
C=C1C(=O)SC1=C=C=S,0
O=C=C1CC(=C=S)C1=S,29 ± 3
O=C1C(=S)[C@]23C[C@]12C3=S,204 ± 3
O=C=C(C#[S+])CC#C[S-],213 ± 9
[O-]C#CCC(=C=S)C#[S+],272 ± 9

---

isomer,energy
CC1COC/C1=N\O,0
C[C@H]1COC[C@@H]1N=O,72 ± 2
C[C@H]1COC[C@H]1N=O,76 ± 2
C=C(N=O)C(C)CO,98 ± 2

---

isomer,energy
CC1(CO)N=NO1,0
CC(=N)CON=O,15 ± 2
C/C(CO)=N/N=O,24 ± 2
CC1=NN(O)OC1,92 ± 2

---

isomer,energy
CC#CC1=CCC(O)C1=O,0
CC#CC1=C(O)C(O)C=C1,60 ± 2
C=C=C=C1CCC(O)C1=O,62 ± 2
C=C/C(C#CC)=C(/O)C=O,62 ± 2
CC#C/C(=C/C)C(=O)C=O,78 ± 2
CC#C[C@H]1C(=O)[C@H]2C[C@@H]1O2,124 ± 2

---

isomer,energy
C=C1CO/C(=C/CC)O1,0
C=C1O/C(=C/CC)C1O,64 ± 2
C=C(CO)OC#CCC,162 ± 2
C=C1COC(CC)[C]O1,221 ± 2

---

isomer,energy
CC(=O)O/C(C)=C\C=[NH2+],0
CC(=O)/C=C\[NH2+]C(C)=O,66 ± 3
C=C(O)O/C(C)=C\C=[NH2+],78 ± 3
C=C(O)/C=C\[NH2+]C(C)=O,100 ± 3